Calculated reactions and barriers (electronic energies, gas phase; products apart)

C[N+](/[CH:1]=[CH:3]/[O-])=[O:2]>>CN([CH:1])[O:2][CH:3]=O
broken C1–C3; formed O2–C3
barrier 44.3 ± 0.4 kcal/mol, ΔE = 30.7 ± 0.4 kcal/mol

C[N+](/C=[CH:2]/[O-])=[O:1]>>CN(C=[C:2]=O)[OH:1]
broken C2–H3; formed O1–H3
barrier 44.8 ± 0.5 kcal/mol, ΔE = 13.2 ± 0.4 kcal/mol

[O-]/C=C/[N+]([CH3:1])=[O:2]>>[O-]/C=C/[N+](=[CH2:1])[OH:2]
broken C1–H3; formed O2–H3
barrier 57.4 ± 0.4 kcal/mol, ΔE = 25.2 ± 0.4 kcal/mol

C[N+](=O)/[CH:1]=C/[O-:2]>>C[N+]([O-])=[C:1]=C[OH:2]
broken C1–H3; formed O2–H3
barrier 65.2 ± 0.4 kcal/mol, ΔE = 36.0 ± 0.4 kcal/mol

[O-]/C=C/[N+:1]([CH3:2])=[O:3]>>O=C/C=[N:1]\[O:3][CH3:2]
broken N1–C2; formed C2–O3
barrier 74.6 ± 0.4 kcal/mol, ΔE = 2.3 ± 0.4 kcal/mol

CO[C:1]1([CH3:2])C(=N)S[O:3]1>>CO[C:1](C(=N)S[OH:3])=[CH2:2]
broken C1–O3, C2–H4; formed O3–H4
barrier 40.0 ± 0.6 kcal/mol, ΔE = -2.2 ± 0.6 kcal/mol

COC1(C)O[S:1][C:2]1=[NH:3]>>COC1(C)O[S:1][NH:3][C:2]1
broken S1–C2; formed S1–N3
barrier 57.6 ± 0.6 kcal/mol, ΔE = 31.5 ± 0.6 kcal/mol

CO[C:1]1(C)OS[C:2]1=[NH:3]>>CO[CH:1](C)OS[C:2]#[N:3]
broken C1–C2, N3–H4; formed C1–H4
barrier 87.5 ± 0.6 kcal/mol, ΔE = -3.8 ± 0.6 kcal/mol

CC(C)([C:1](=O)[Cl:2])[C:3](Cl)=[S:4]>>CC1(C)[C:1](=O)[S:4][C:3]1(Cl)[Cl:2]
broken C1–Cl2; formed C1–S4, Cl2–C3
barrier 43.0 ± 0.7 kcal/mol, ΔE = 0.3 ± 0.6 kcal/mol

C[C:2](C(=O)Cl)([CH3:1])[C:3](Cl)=[S:4]>>C[C@@:2]1(C(=O)Cl)[C@:3](Cl)([CH3:1])[S:4]1
broken C1–C2; formed C1–C3, C2–S4
barrier 71.9 ± 2.1 kcal/mol, ΔE = 1.7 ± 0.6 kcal/mol

C[C:1](C)([C:2](=O)Cl)[C:3](=S)[Cl:4]>>C[C:1](C)([C:3](=S)[C:2](=O)Cl)[Cl:4]
broken C1–C2, C3–Cl4; formed C1–Cl4, C2–C3
barrier 77.4 ± 0.6 kcal/mol, ΔE = 4.7 ± 0.6 kcal/mol

CC(C(=S)Cl)([CH3:1])[C:2](=O)[Cl:3]>>CC1(C(=S)Cl)[CH2:1][C:2]1=O.[ClH:3]
broken C1–H4, C2–Cl3; formed C1–C2, Cl3–H4
barrier 78.7 ± 0.6 kcal/mol, ΔE = 44.9 ± 0.6 kcal/mol

C[C:1](C(=S)Cl)([CH3:2])[C:3](=O)[Cl:4]>>C[C:1](C(=S)Cl)([C:3](=O)[CH3:2])[Cl:4]
broken C1–C2, C3–Cl4; formed C1–Cl4, C2–C3
barrier 82.8 ± 0.6 kcal/mol, ΔE = 8.2 ± 0.6 kcal/mol

C[C@H]1[C@@:1]([C@H](C)N)([CH2:2][Cl:3])[SiH2:4]1>>C[C@@H]([C:1]([C@H](C)N)=[CH2:2])[SiH2:4][Cl:3]
broken C1–Si4, C2–Cl3; formed Cl3–Si4
barrier 24.6 ± 0.6 kcal/mol, ΔE = -51.5 ± 0.6 kcal/mol

C[C@@H]1[SiH2][C@@]1(CCl)[C@H:2]([CH3:1])[NH2:3]>>C[C@@H]1[SiH2][C@@]1(CCl)[CH:2]=[CH2:1].[NH3:3]
broken C1–H4, C2–N3; formed N3–H4
barrier 72.2 ± 0.6 kcal/mol, ΔE = 16.6 ± 0.6 kcal/mol